Isomers, calculated energies in kJ/mol (gas phase, no zero-point energy; best shapes found; from a machine-learned potential, ±2 kJ/mol)

isomer,energy
CC(C)(C)C/C=[NH+]/CN,0
CC(C)(C)C/C=N/C[NH3+],45
CC(C)(C)C[C@@H]1[NH2+][C@H]1N,53

isomer,energy
CCCCC(N)=O,0
NC1(O)CCCC1,47
CCCCC(=N)O,47